Partners for C1=C(c2cccs2)C1: lowest calculated barriers found (gas phase, no zero-point energy; relative to separate molecules; from a machine-learned potential)

| partner | products | barrier (kJ/mol) | reaction energy (kJ/mol) |
|---|---|---|---|
| ozone | c1csc([C@@]23C[C@@H]2OOO3)c1 | -5 ± 3 | -300 ± 3 |
| hydrogen sulfide | SC1C=CSC1=C1CC1 | 119 ± 9 | -56 ± 3 |
| methyl azide | CN1N=N[C@@H]2C[C@@]21c1cccs1 | 59 ± 4 | -208 ± 4 |
| methylborane | CBC1C/C1=C1/CC=CS1 | 77 ± 3 | -133 ± 3 |
| formic acid | O[C@@H]1O[C@@H]2C=CSC2=C2C[C@@H]21 | 142 ± 3 | 31 ± 3 |
| hydrogen chloride | ClC1C=CSC1=C1CC1 | 82 ± 3 | -43 ± 3 |
| imidazole | C1=N[C@@H]2N[C@H]1[C@H]1C[C@@]21c1cccs1 | 77 ± 4 | -100 ± 4 |
| phenol | c1ccc(O[C@@H]2C[C@H]2c2cccs2)cc1 | 201 ± 4 | -152 ± 4 |
| cyclopentadiene | C1=C[C@H]2C[C@@H]1[C@@]1(c3cccs3)C[C@@H]21 | 38 ± 4 | -180 ± 4 |
| pyrrole | C1=C[C@H]2N[C@@H]1[C@@H]1C[C@]21c1cccs1 | 72 ± 4 | -97 ± 4 |